Reactions found by calculation (gas phase, no zero-point energy; closed-shell steps only; from a machine-learned potential)

CC1=[C:1](C)C(C)[CH2:2]N1C → CC1=[N+](C)[CH-:2][C@H](C)[C@@H:1]1C (hydrogen shift): broken C2–H3; formed C1–H3; energy change 33.0 ± 0.6 kcal/mol   barrier 60.9 ± 0.6 kcal/mol

CN1C[CH:3](C)[C:1](C)=[C:2]1C → CN1C[C@@:3]2(C)[C@@H:1](C)[C@@:2]12C (rearrangement): broken C3–H4; formed C1–H4, C2–C3; energy change 36.1 ± 0.6 kcal/mol   barrier 81.8 ± 2.1 kcal/mol

CC1=C(C)[CH:3](C)[CH2:2][N:1]1C → CC(/C(C)=[N:1]/C)=[C:3](C)[CH3:2] (rearrangement): broken N1–C2, C3–H4; formed C2–H4; energy change 12.1 ± 0.6 kcal/mol   barrier 82.9 ± 0.6 kcal/mol


C[C:1](=[O:2])/[C:3](F)=N\C(F)=[O:4] → C[C@:1]12[O:2][C@@:3]1(F)N=C(F)[O:4]2 (rearrangement): formed C1–O4, O2–C3; energy change 23.2 ± 0.6 kcal/mol   barrier 38.4 ± 0.7 kcal/mol


C(#[CH:1])[N:2]1CCCP[O:3]1 → C1=[CH:1][O:3]PCCC[N:2]=1 ([1,3] shift of a group): broken N2–O3; formed C1–O3; energy change -40.3 ± 0.6 kcal/mol   barrier 15.5 ± 2.1 kcal/mol

C(#[CH:1])[N:2]1OPC[CH2:4][CH2:3]1 → C(=[CH2:1])=[N:2]OPC[CH:4]=[CH2:3] (rearrangement): broken N2–C3, C4–H5; formed C1–H5; energy change -3.0 ± 0.6 kcal/mol   barrier 51.1 ± 0.6 kcal/mol